Lowest calculated barriers found (electronic energies, gas phase; relative to separate molecules; products apart, ions in contact; closed-shell steps only)

reaction, barrier, reaction energy (kcal/mol)
OP(F)C1=CCN=C=C1 -> C=C/C(=C\C#N)P(O)F | 11.8 ± 0.7 | -43.8 ± 0.7
OP(F)C1=CCN=C=C1 -> OP(F)C1=C[C]N=CC1 | 47.3 ± 0.7 | +7.1 ± 0.6
OP(F)C1=CCN=C=C1 -> F.O=PC1=CCN=C=C1 | 48.8 ± 0.6 | +44.1 ± 0.6
OP(F)C1=CCN=C=C1 -> OP(F)C1=CC2=NCC12 | 53.8 ± 0.6 | +26.8 ± 0.6
OP(F)C1=CCN=C=C1 -> OP(F)c1ccncc1 | 54.7 ± 0.6 | -70.5 ± 0.7
OP(F)C1=CCN=C=C1 -> C=C1N=CC=C1P(O)F | 63.2 ± 0.8 | -47.2 ± 0.6
CC(C#N)C#N.ClC1=C2[CH-][NH+]12 -> CC(C#N)C1=NC2[C-]3[NH+]2C13Cl | -3.3 ± 0.8 | -55.1 ± 0.8
NS/C(N)=C(\N)NF -> F.N=C(N)C(=N)SN | 7.6 ± 0.6 | -53.4 ± 0.6
NS/C(N)=C(\N)NF -> N.N=C(NF)C(N)=S | 30.5 ± 0.6 | -13.5 ± 0.6
CNN(C)C(C)(N)F -> CNN(C)C(C)=N.F | 32.7 ± 0.6 | +8.2 ± 0.6
CNN(C)C(C)(N)F -> C=N.CNC(C)(N)F | 74.1 ± 0.6 | -3.4 ± 0.6
CNN(C)C(C)(N)F -> C=C(F)N(C)NC.N | 79.5 ± 0.6 | +24.5 ± 0.6
CNN(C)C(C)(N)F -> CF.CN/N=C(/C)N | 84.3 ± 0.6 | +10.5 ± 0.6
CNN(C)C(C)(N)F -> C=NC(C)(N)F.CN | 85.1 ± 0.6 | -4.3 ± 0.6
CNN(C)C(C)(N)F -> C.CNN(C)C(=N)F | 96.1 ± 0.6 | +9.8 ± 0.6
C=CON1C=CO1.CNC#CF -> C=CON1OC2C1C(F)=[C-][NH+]2C | 15.2 ± 0.9 | -33.5 ± 0.9
C=CON1C=CO1.CNC#CF -> CN=C=C(F)CCON1C=CO1 | 17.0 ± 0.8 | -51.9 ± 0.8
C=CON1C=CO1.CNC#CF -> CN=C=C(F)C(C)ON1C=CO1 | 17.3 ± 0.9 | -54.6 ± 0.9
CCSCCC=O -> C=CC=O.CCS | 59.2 ± 0.5 | +20.7 ± 0.5
CCSCCC=O -> CCSC/C=C/O | 69.2 ± 0.5 | +8.1 ± 0.5
CCSCCC=O -> CCS[C@H]1C[C@@H]1O | 73.1 ± 0.6 | +17.0 ± 0.5
CCSCCC=O -> C[C@H]1SCC[C@H]1O | 76.4 ± 0.5 | -11.1 ± 0.5
CCSCCC=O -> C=C.O=CCCS | 78.7 ± 0.5 | +24.3 ± 0.5
CCSCCC=O -> CCSC(C)C=O | 90.4 ± 0.5 | -2.6 ± 0.5
CC(C)(C)[SH+]CC(F)F -> CC(C)(C)SC[CH+]F.F | 56.2 ± 0.7 | +41.4 ± 0.6
CC(C)(C)[SH+]CC(F)F -> C.CC(C)=[S+]CC(F)F | 56.9 ± 0.6 | +10.5 ± 0.6
CC(C)(C)[SH+]CC(F)F -> CC(C)(C)[SH+]C(C)(F)F | 65.8 ± 0.6 | +3.3 ± 0.6
CNC(C)(C)SC(O)S -> CN=C(C)C.OC(S)S | 31.6 ± 0.6 | +17.8 ± 0.6
CNC(C)(C)SC(O)S -> CNC(C)(C)SC=S.O | 41.0 ± 0.6 | +5.9 ± 0.6
CNC(C)(C)SC(O)S -> CNC(C)(C)SC=O.S | 42.9 ± 0.6 | +4.9 ± 0.6
CNC(C)(C)SC(O)S -> CNC(C)(C)S.OC=S | 46.1 ± 0.6 | +9.2 ± 0.6
CNC(C)(C)SC(O)S -> CNC(C)(C)S.O=CS | 51.9 ± 0.6 | +8.3 ± 0.6
CNC(C)(C)SC(O)S -> CC(C)(C)NSC(O)S | 92.1 ± 0.6 | +0.1 ± 0.6
CN1C=C(O)CC1=O -> C[N+]1=CC(O)C=C1[O-] | 56.5 ± 0.6 | +30.8 ± 0.6
CN1C=C(O)CC1=O -> C/N=C/C(O)=C\C=O | 58.0 ± 1.2 | +17.1 ± 0.6
CN1C=C(O)CC1=O -> CN1CC(=O)CC1=O | 65.2 ± 0.6 | -13.4 ± 0.6
CN1C=C(O)CC1=O -> Cn1cc(O)cc1O | 69.9 ± 0.6 | +10.1 ± 0.6
CN1C=C(O)CC1=O -> CC(=O)N(C)C=C=O | 89.2 ± 0.6 | +15.6 ± 0.6
CC(O)(F)ON1NS1.Cl[C@H]1CN2C[C@@H]12 -> CC(O)(O)F.Cl[C@H]1CN2C[C@@H]12.N1=NS1 | 18.5 ± 1.0 | -34.4 ± 1.0
CC(=[OH+])OC(C)(C)O -> CC(=O)[O+]=C(C)C.O | 16.9 ± 0.3 | +15.2 ± 0.3
C/C=C(\C)O.O=C1[C@H]2N[Si@@H]12 -> CC(=[OH+])[C@@H](C)C(=O)[C@H]1N[SiH-]1 | 6.8 ± 0.7 | +6.5 ± 0.7
C/C=C(\C)O.O=C1[C@H]2N[Si@@H]12 -> C[C@@H](O)[C@@H](C)OC1=C2N[Si@H]21 | 42.2 ± 0.8 | +10.5 ± 0.7